Computed reactions and their energies (gas phase, no zero-point energy; reactants and products apart; machine-learned potential)

{"reactant": "CSC(C)=C=O.S", "reactions_kcal_mol": [{"product": "CS/C(C)=C(/O)S", "reaction_energy": -13.6, "error": 0.5, "type": "addition"}, {"product": "CSC(C)C(=O)S", "reaction_energy": -29.9, "error": 0.5, "type": "addition"}, {"product": "CSC(C)S.[C-]#[O+]", "reaction_energy": -19.1, "error": 0.5}]}
{"reactant": "N=CO[C@]1(N)[C@@H](F)[C@@H]1S", "reactions_kcal_mol": [{"product": "N[C@H]1O[C@]2(N)[C@@H](F)[C@@H]2S1", "reaction_energy": -1.6, "error": 0.6}, {"product": "N=C1[C@@H](F)[C@@H]1S.NC=O", "reaction_energy": 17.8, "error": 0.6}, {"product": "N/C(=C/S)C(F)NC=O", "reaction_energy": -30.4, "error": 0.6}, {"product": "N=CO[C@@]1([NH3+])[C-](S)[C@@H]1F", "reaction_energy": 50.8, "error": 0.6, "type": "[1,3] hydrogen shift"}, {"product": "N=CS[C@H]1[C@H](F)[C@@]1(N)O", "reaction_energy": 0.2, "error": 0.6}]}
{"reactant": "O=C=CCc1ccncc1.[N-]=[N+]=N", "reactions_kcal_mol": [{"product": "O=C1NN=NC1Cc1ccncc1", "reaction_energy": -41.1, "error": 0.9, "type": "[3+2] cycloaddition"}, {"product": "O=C1N=NNC1Cc1ccncc1", "reaction_energy": -33.2, "error": 0.9, "type": "[3+2] cycloaddition"}, {"product": "O=C=CC[C@]12C=CN=C[C@H]1N=NN2", "reaction_energy": 7.7, "error": 0.9, "type": "[3+2] cycloaddition"}, {"product": "O=C=CCC1=CC=N[C@H]2N=NN[C@@H]12", "reaction_energy": 7.7, "error": 0.9, "type": "[3+2] cycloaddition"}, {"product": "[N-]=[N+]=NC1CN=CC=C1CC=C=O", "reaction_energy": 13.7, "error": 0.9, "type": "addition"}]}
{"reactant": "O=C(O)C(=O)F", "reactions_kcal_mol": [{"product": "F.O=C=O.[C-]#[O+]", "reaction_energy": -11.0, "error": 0.4}, {"product": "O=C1OC1(O)F", "reaction_energy": 36.2, "error": 0.4}, {"product": "O=C(O)F.[C-]#[O+]", "reaction_energy": -0.4, "error": 0.4, "type": "loss of carbon monoxide"}]}